Calculated reaction energies (electronic energies, gas phase; products apart; machine-learned potential, ±0.6 kcal/mol)

C#CC(=C=CNN)C#CCS
  C#CC(=C=C1CS1)/C=C/NN   ΔE = -15.3 kcal/mol


C#CCCCC(C)(O)Cl
  C#CCCCC(C)=O.Cl   ΔE = +7.7 kcal/mol  (loss of hydrogen chloride)
  C#CCCCC(=C)O.Cl   ΔE = +20.0 kcal/mol  (loss of hydrogen chloride)
  C#CCC/C=C(\C)O.Cl   ΔE = +20.0 kcal/mol  (loss of hydrogen chloride)
  C=C=C.C=CC(C)(O)Cl   ΔE = +26.1 kcal/mol
  C#CCCCC(=C)Cl.O   ΔE = +18.1 kcal/mol  (loss of water)


O=c1oscc1O
  O=C(O)C(=O)C=S   ΔE = +2.6 kcal/mol
  O=C1CSOC1=O   ΔE = +9.3 kcal/mol  ([1,3] hydrogen shift)
  O=c1o[sH+][c-]c1O   ΔE = +60.2 kcal/mol  ([1,2] hydrogen shift)